Computed reactant, transition state and product (gas phase, no zero-point energy; machine-learned potential, ±0.02 eV)

C/N=C1/ONS1 → CN=C=O.N=S (retro-[2+2] cycloaddition)

10
reactant, positions in Å
C 1.25 -1.25 -0.29
N -0.11 -0.89 -0.65
C -0.61 0.10 -0.09
O -1.87 0.58 -0.30
N -1.84 1.66 0.71
S -0.16 1.30 1.15
H 1.88 -1.21 -1.18
H 1.68 -0.58 0.47
H 1.26 -2.26 0.09
H -1.80 2.49 0.12

10
transition state, 1.04 eV above the reactant
C 1.27 -1.18 -0.34
N -0.16 -1.04 -0.41
C -0.72 0.04 -0.06
O -1.86 0.46 -0.50
N -1.78 1.84 0.94
S -0.31 1.13 1.32
H 1.70 -1.01 -1.32
H 1.70 -0.44 0.35
H 1.52 -2.18 -0.01
H -1.67 2.33 0.06

10
product, -1.23 eV relative to the reactant
C 1.28 -1.23 -0.47
N -0.01 -0.96 -1.03
C -0.92 -0.20 -0.86
O -1.89 0.47 -0.82
N -1.54 2.29 1.58
S -0.13 1.66 1.87
H 2.04 -1.12 -1.24
H 1.50 -0.55 0.35
H 1.30 -2.25 -0.10
H -1.93 1.84 0.74

Bond lengths, start to saddle to product (Å; atoms in order): C3–S6 1.78, 1.81, 3.40; O4–N5 1.47, 2.00, 3.02


CC1=NCCC(O)C1 → C=C(C)NCCC=O

19
reactant, positions in Å
C 0.25 0.95 2.26
C -0.18 0.20 1.04
N -1.34 0.40 0.53
C -1.62 -0.42 -0.64
C -0.53 -0.34 -1.71
C 0.88 -0.33 -1.10
O 1.49 0.95 -1.21
C 0.80 -0.73 0.37
H -0.55 1.59 2.61
H 1.14 1.55 2.04
H 0.53 0.25 3.05
H -2.58 -0.11 -1.05
H -1.73 -1.46 -0.32
H -0.65 0.57 -2.31
H -0.64 -1.18 -2.40
H 1.55 -1.00 -1.64
H 0.86 1.61 -0.91
H 1.79 -0.68 0.83
H 0.44 -1.76 0.45

19
transition state, 2.20 eV above the reactant
C 0.58 0.87 2.14
C -0.08 0.05 1.07
N -1.02 0.69 0.37
C -1.53 -0.10 -0.75
C -0.40 -0.47 -1.79
C 0.89 0.00 -1.21
O 0.90 1.27 -0.98
C 0.53 -1.11 0.61
H -0.17 1.35 2.76
H 1.16 1.66 1.66
H 1.24 0.27 2.76
H -2.31 0.47 -1.24
H -1.97 -1.02 -0.37
H -0.57 0.10 -2.70
H -0.39 -1.53 -2.02
H 1.84 -0.50 -1.36
H -0.13 1.38 -0.30
H 1.39 -1.48 1.17
H -0.01 -1.86 0.06

19
product, 0.45 eV relative to the reactant
C 0.52 0.43 2.43
C -0.13 -0.26 1.27
N -0.69 0.61 0.35
C -1.13 0.14 -0.94
C 0.02 -0.28 -1.85
C 0.90 0.86 -2.26
O 0.74 2.01 -1.90
C -0.19 -1.60 1.19
H -0.20 1.06 2.95
H 1.33 1.08 2.08
H 0.93 -0.29 3.13
H -1.68 0.95 -1.41
H -1.82 -0.69 -0.80
H -0.35 -0.75 -2.77
H 0.65 -1.03 -1.36
H 1.74 0.60 -2.92
H -0.26 1.52 0.32
H 0.21 -2.20 1.99
H -0.66 -2.12 0.37

Bond lengths, start to saddle to product (Å; atoms in order): C6–C8 1.53, 2.17, 4.38; O7–H17 0.96, 1.23, 2.49; N3–H17 2.89, 1.31, 1.01